Loss of hydrogen sulfide: 6 computed examples (gas phase, no zero-point energy; closed-shell steps only; from a machine-learned potential)

barrier in kcal/mol
CC(=O)[C@H](O)C[C@@H](C)S | C/C=C\C(O)C(C)=O.S | 71 ± 1
C#CC(N)(S)C(=S)NC | C#CC(=N)C(=S)NC.S | 43 ± 1
C=CC(Br)CS | C=CC(=C)Br.S | 77 ± 1
OC1(S)CC=N1 | O=C1CC=N1.S | 48 ± 1
CCC(S)(Cl)SC | C/C=C(\Cl)SC.S | 60 ± 2
C[C@H]1C[C@](N)(S)[C@@H]1O | C[C@H]1CC(=N)[C@@H]1O.S | 47 ± 1